Calculated start, saddle point and product (gas phase, electronic energies; ±3 kJ/mol)

CN[Si@@H](/C(C)=N\S)[C@H](O)C=N → C=C1N(S)[C@H](N)[C@@H](O)[Si@H]1NC

Reactant (Å):
C -0.219 -2.887 1.205
N 0.595 -1.795 0.685
Si 0.007 -0.191 0.671
C 1.389 0.906 -0.044
C 1.959 1.954 0.870
N 1.902 0.853 -1.222
S 1.331 -0.384 -2.272
C -1.649 -0.028 -0.279
O -1.814 -0.887 -1.403
C -1.942 1.399 -0.627
N -1.330 2.335 -0.016
H 0.409 -3.728 1.493
H -0.739 -2.548 2.102
H -0.969 -3.237 0.492
H 1.228 -2.083 -0.044
H -0.259 0.224 2.062
H 2.418 1.480 1.740
H 1.157 2.598 1.229
H 2.708 2.544 0.344
H 1.767 0.198 -3.392
H -2.419 -0.346 0.434
H -1.038 -0.783 -1.965
H -2.683 1.563 -1.413
H -1.648 3.250 -0.328

Transition state (Å), 173 kJ/mol above it:
C 0.065 -3.164 1.316
N 0.484 -2.101 0.413
Si 0.196 -0.449 0.665
C 1.342 0.900 0.044
C 1.476 1.965 0.954
N 1.449 1.137 -1.262
S 1.319 -0.305 -2.199
C -1.411 0.236 -0.248
O -1.917 -0.661 -1.228
C -1.200 1.581 -0.822
N -0.927 2.615 -0.072
H 0.857 -3.902 1.437
H -0.148 -2.742 2.296
H -0.835 -3.673 0.966
H 0.768 -2.419 -0.498
H -0.028 -0.310 2.117
H 1.464 1.747 2.014
H -0.080 2.423 0.667
H 2.026 2.848 0.642
H 0.690 0.234 -3.252
H -2.168 0.316 0.536
H -1.156 -1.038 -1.683
H -1.350 1.706 -1.889
H -0.757 3.464 -0.595

Product (Å), at -26 kJ/mol:
C -0.150 -2.406 2.648
N 0.410 -1.816 1.440
Si -0.043 -0.307 0.820
C 1.215 0.450 -0.341
C 2.529 0.604 -0.116
N 0.534 0.849 -1.508
S 1.287 1.774 -2.688
C -1.404 -0.186 -0.501
O -1.327 -1.423 -1.212
C -0.931 0.991 -1.360
N -1.385 2.233 -0.770
H 0.603 -2.986 3.179
H -0.482 -1.609 3.313
H -1.006 -3.052 2.446
H 0.760 -2.497 0.785
H -0.360 0.559 1.977
H 2.953 0.217 0.799
H -0.987 2.370 0.151
H 3.191 1.075 -0.829
H 1.455 2.937 -2.017
H -2.420 0.019 -0.162
H -1.830 -1.339 -2.026
H -1.349 0.935 -2.367
H -1.099 3.018 -1.343

Bond lengths, start to saddle to product (Å; atoms in order): C5–H18 1.09, 1.65, 3.94; N6–C10 3.93, 2.72, 1.48; N11–H18 2.80, 1.14, 1.01


C#CC1=C(C)C(Cl)=C(N)C1 → C#CC1=CC(N)C(Cl)=C1C ([1,5] hydrogen shift)

Reactant (Å):
C -3.059 -1.023 1.268
C -1.972 -0.661 0.878
C -0.694 -0.235 0.449
C -0.244 -0.167 -0.829
C -0.968 -0.525 -2.076
C 1.124 0.341 -0.792
Cl 2.103 0.589 -2.185
C 1.518 0.586 0.475
N 2.757 0.990 0.922
C 0.388 0.229 1.394
H -4.012 -1.345 1.603
H -0.490 -1.372 -2.568
H -0.954 0.306 -2.781
H -2.000 -0.786 -1.852
H 2.753 1.528 1.771
H 3.343 1.396 0.210
H 0.058 1.086 1.988
H 0.681 -0.561 2.087

Transition state (Å), 156 kJ/mol above it:
C -3.143 -0.883 1.246
C -2.032 -0.534 0.925
C -0.735 -0.114 0.529
C -0.241 -0.114 -0.797
C -0.989 -0.548 -2.012
C 1.086 0.285 -0.753
Cl 2.145 0.426 -2.098
C 1.492 0.529 0.583
N 2.653 1.155 1.068
C 0.296 0.270 1.402
H -4.118 -1.188 1.534
H -0.563 -1.464 -2.424
H -0.937 0.213 -2.789
H -2.032 -0.733 -1.769
H 2.486 2.130 1.274
H 3.406 1.088 0.399
H 0.249 0.447 2.463
H 1.308 -0.590 1.184

Product (Å), at 45 kJ/mol:
C -3.209 -0.556 1.226
C -2.039 -0.390 0.979
C -0.672 -0.202 0.636
C -0.179 -0.231 -0.767
C -1.028 -0.436 -1.974
C 1.146 -0.029 -0.704
Cl 2.218 0.058 -2.037
C 1.640 0.125 0.715
N 2.400 1.323 1.034
C 0.353 0.023 1.484
H -4.234 -0.699 1.462
H -0.739 -1.345 -2.502
H -0.917 0.395 -2.667
H -2.077 -0.520 -1.696
H 1.861 2.142 0.778
H 3.247 1.345 0.481
H 0.295 0.112 2.557
H 2.266 -0.741 0.959

Bond lengths, start to saddle to product (Å; atoms in order): C10–H18 1.09, 1.35, 2.13; C8–H18 2.15, 1.28, 1.10